Reactions found by calculation (gas phase, no zero-point energy; relative to the pair in contact; products in contact; from a machine-learned potential, ±1 kcal/mol)

C[C:4](=O)[CH:3]1[CH2:1][O:2]1.O=[N+:5]=O>>C[C:4]#[O+].O=[N+:5]([O-])[O:2][CH:3]=[CH2:1]
broken C1-O2, C3-C4; formed O2-N5
ΔE -16.2 kcal/mol   activation energy 23.5 kcal/mol

CC(=O)[CH:1]1CO1.O=[N+:2]=O>>CC(=O)[C:1]1=[O+]C1.O=[NH+:2][O-]
broken C1-H3; formed H3-N2
ΔE 2.4 kcal/mol   activation energy 25.0 kcal/mol

C[Si](C)(C)c1c[cH:1]ccn1.[O-][N+]([O-])=[CH2:2]>>C[Si](C)(C)c1c[c-:1]ccn1.O=[N+]([O-])[CH3:2]
broken C1-H3; formed H3-C2
ΔE 31.5 kcal/mol   activation energy 32.1 kcal/mol

C[Si](C)(C)c1nccc[cH:1]1.[O-][N+]([O-])=[CH2:2]>>C[Si](C)(C)C1=[C:1]=CC=C[N-]1.O=[N+]([O-])[CH3:2]
broken C1-H3; formed H3-C2
ΔE 32.7 kcal/mol   activation energy 33.2 kcal/mol

C[Si](C)(c1ccccn1)[CH3:1].[O-][N+]([O-])=[CH2:2]>>C[Si](C)(c1ccccn1)[CH2-:1].O=[N+]([O-])[CH3:2]
broken C1-H3; formed H3-C2
ΔE 30.7 kcal/mol   activation energy 33.3 kcal/mol